Calculated relative energies of isomers, kJ/mol (gas phase, no zero-point energy; best shapes found; machine-learned potential, ±2 kJ/mol)

C=CC(=O)CS(C)=O  0
C=CC(=O)O[S+]([CH2-])C  65
C[S+]1C=C([O-])CCO1  67
[CH2-][S+]1CC(=O)C(C)O1  69
[CH2-][S+]1CC(=O)CCO1  72
C=C/C([O-])=C\[S+](C)O  82
C=CC(=O)C[S+]([CH2-])O  127
C=CC1(O)C[S+]([CH2-])O1  132
[CH2-][S+](C)OCC=C=O  172